Addition, calculated (electronic energies, gas phase; relative to separate molecules; closed-shell steps only; from a machine-learned potential)

reaction energy in kcal/mol
CCN=C=O.c1cc[nH]c1>>O=C=NCCC1C=CCN1  +5.9 ± 0.7
BO.CSCN=C=O>>CSCN(BO)C=O  -49.2 ± 0.6
C=CCCN=C=O.[N-]=[N+]=N>>C=CCC/N=C(/O)N=[N+]=[N-]  -2.4 ± 0.7
CCN=C=O.S>>CCNC(=O)S  -16.9 ± 0.4
CN=C=O.[SiH4]>>CNC(=O)[SiH3]  -17.8 ± 0.3
F.O=C=NCF>>O=C(F)NCF  -19.1 ± 0.4